Reactions found by calculation (gas phase, no zero-point energy; reactants and products apart; closed-shell steps only; ±0.7 kcal/mol)

CC(=[O:3])[OH:4].CN(C)/C=C\C[CH:1]=[CH2:2]>>CC([O:3][CH:1](C/C=C\N(C)C)[CH3:2])=[O:4]
broken O4–H5; formed C1–O3, C2–H5
ΔE -19.6 kcal/mol; barrier 33.5 kcal/mol

C=CC/[CH:1]=[CH:2]\N(C)C.CC(=[O:3])[OH:4]>>C=CC[CH:1]([CH2:2]N(C)C)[O:3]C(C)=[O:4]
broken O4–H5; formed C1–O3, C2–H5
ΔE -15.4 kcal/mol; barrier 43.0 kcal/mol

---

CC(=[O:1])[OH:2].CN(C)[CH:4]=[CH2:3]>>CC([O:1][CH:4](N(C)C)[CH3:3])=[O:2]
broken O2–H5; formed O1–C4, H5–C3
ΔE -16.8 kcal/mol; barrier 11.0 kcal/mol

CN(C)[CH:4]=[CH2:3].C[C:1](=O)[OH:2]>>CN(C)[CH:4]([OH:2])[CH2:3][C:1](C)=O
broken C1–O2; formed C1–C3, O2–C4
ΔE -4.7 kcal/mol; barrier 35.1 kcal/mol

CC(=[O:1])[OH:2].CN(C)[CH:4]=[CH2:3]>>CC([O:1][CH2:3][CH2:4]N(C)C)=[O:2]
broken O2–H5; formed O1–C3, H5–C4
ΔE -9.8 kcal/mol; barrier 43.8 kcal/mol

CN(C)C=[CH2:3].C[C:1](O)=[O:2]>>CN(C)/C=[CH:3]\[C:1](C)(O)[OH:2]
broken C3–H4; formed C1–C3, O2–H4
ΔE 4.0 kcal/mol; barrier 59.8 kcal/mol

---

CN(C)/[CH:2]=[CH:1]\OC(F)(F)F.[NH3:3]>>CN(C)[CH:2]([CH2:1]OC(F)(F)F)[NH2:3]
broken N3–H4; formed C1–H4, C2–N3
ΔE -15.9 kcal/mol; barrier 55.5 kcal/mol

---

CN(C)/C=C/C[C:1](C)=[O:2].[NH3:3]>>CN(C)/C=C/C[C:1](C)([OH:2])[NH2:3]
broken N3–H4; formed C1–N3, O2–H4
ΔE -8.2 kcal/mol; barrier 33.1 kcal/mol

CC(=O)C/[CH:1]=[CH:2]/N(C)C.[NH3:3]>>CC(=O)C[CH2:1][CH:2](N(C)C)[NH2:3]
broken N3–H4; formed C1–H4, C2–N3
ΔE -14.5 kcal/mol; barrier 55.7 kcal/mol

CC(=O)C/[CH:1]=[CH:2]/N(C)C.[NH3:3]>>CC(=O)C[CH:1]([CH2:2]N(C)C)[NH2:3]
broken N3–H4; formed C1–N3, C2–H4
ΔE -12.0 kcal/mol; barrier 69.4 kcal/mol

CN(C)/C=C/[CH2:1][C:2](C)=O.[NH3:3]>>CN(C)/C=C/[CH3:1].C[C:2](=O)[NH2:3]
broken C1–C2, N3–H4; formed C1–H4, C2–N3
ΔE -8.8 kcal/mol; barrier 69.4 kcal/mol

---

CN(C)/[CH:2]=[CH:1]\c1ccc(F)cc1.[NH3:3]>>CN(C)[CH2:2][CH:1](c1ccc(F)cc1)[NH2:3]
broken N3–H4; formed C1–N3, C2–H4
ΔE -13.2 kcal/mol; barrier 63.2 kcal/mol

---

CN(C)/[CH:2]=[CH:1]/CO.[NH3:3]>>CN(C)[CH:2]([CH2:1]CO)[NH2:3]
broken N3–H4; formed C1–H4, C2–N3
ΔE -13.2 kcal/mol; barrier 54.0 kcal/mol

CN(C)/[CH:2]=[CH:1]/CO.[NH3:3]>>CN(C)[CH2:2][CH:1](CO)[NH2:3]
broken N3–H4; formed C1–N3, C2–H4
ΔE -9.5 kcal/mol; barrier 72.5 kcal/mol